Calculated barriers for different R in [R]c1ccc[nH]1 with vinyl alcohol (addition) (gas phase, electronic energies; relative to separate molecules; lowest routes found; ±3 kJ/mol)

R = cyclopropyl: C=CO.c1c[nH]c(C2CC2)c1 → C[C@@H](O)[C@H]1C=NC(C2CC2)=C1

R,barrier / kJ/mol,reaction energy / kJ/mol
bromo,170,-31
cyano,174,-16
hydroxy,174,-53
cyclopropyl,177,-38
ethyl,186,-33